Calculated start, saddle point and product (gas phase, no zero-point energy; ±0.7 kcal/mol)

C[SiH2]C(C#CCO)OCF → C[SiH2]C=C=CCO.O=CF

21
reactant, positions in Å
C 0.079 1.671 -1.804
Si -1.302 1.675 -0.561
C -1.018 0.477 0.911
C -0.514 -0.801 0.424
C -0.077 -1.825 -0.050
C 0.453 -3.098 -0.542
O 0.173 -4.188 0.320
O -0.244 0.985 2.017
C 1.070 1.241 1.749
F 1.201 2.417 1.015
H -0.199 2.267 -2.673
H 0.274 0.653 -2.144
H 0.994 2.081 -1.383
H -1.578 3.013 -0.010
H -2.532 1.144 -1.189
H -2.006 0.319 1.347
H -0.006 -3.342 -1.498
H 1.528 -2.995 -0.707
H 0.390 -3.918 1.214
H 1.571 1.397 2.699
H 1.538 0.454 1.154

21
transition state, 40 kcal/mol above the reactant
C -0.368 1.852 -1.828
Si -1.798 1.707 -0.658
C -1.551 0.274 0.536
C -0.936 -0.880 0.164
C 0.163 -1.493 0.207
C 1.030 -2.635 -0.156
O 1.246 -3.540 0.910
O -0.112 1.124 1.586
C 1.028 0.589 1.491
F 1.890 1.150 0.550
H -0.547 2.662 -2.534
H -0.238 0.930 -2.394
H 0.553 2.055 -1.285
H -1.989 2.912 0.168
H -3.056 1.440 -1.391
H -2.228 0.208 1.383
H 0.533 -3.201 -0.941
H 1.976 -2.261 -0.555
H 1.739 -3.091 1.598
H 1.586 0.414 2.412
H 0.876 -0.587 1.022

21
product, -15 kcal/mol relative to the reactant
C -0.346 1.762 -1.616
Si -1.823 1.364 -0.562
C -1.417 -0.034 0.610
C -0.343 -0.765 0.450
C 0.734 -1.467 0.203
C 0.724 -2.680 -0.687
O 1.011 -3.882 0.014
O 0.575 2.792 1.695
C 0.915 1.783 2.198
F 2.033 1.139 1.827
H -0.594 2.542 -2.335
H -0.011 0.884 -2.166
H 0.477 2.118 -0.998
H -2.251 2.531 0.233
H -2.970 0.945 -1.397
H -2.091 -0.282 1.426
H -0.267 -2.812 -1.114
H 1.435 -2.539 -1.507
H 1.907 -3.825 0.351
H 0.427 1.234 3.000
H 1.673 -1.178 0.662

Bond lengths, start to saddle to product (Å; atoms in order): C3–O8 1.44, 1.97, 3.62; C9–H21 1.09, 1.28, 3.42; C5–H21 3.04, 1.41, 1.08